Isomers, calculated energies in kcal/mol (electronic energies, gas phase; best shapes found; ±0.6 kcal/mol)

N=CSC/C(F)=N\O  0
O=NC1(F)CSCN1  5
C=NC(F)(CS)N=O  21

C=C(Cl)CC(N)CSC  0
CS[C@H]1[C@H](N)C[C@@]1(C)Cl  1
CSC[C@H]1C[C@](C)(Cl)N1  3
C=C(Cl)CC(CN)SC  3